Calculated start, saddle point and product (electronic energies, gas phase; from a machine-learned potential, ±0.7 kcal/mol)

C/C=C(\C)C(N)N(S)CC → C/C=C(C)/C=N/CC.NS

Start (Å)
C -2.9 -0.0 -1.7
C -1.7 -0.4 -1.0
C -1.1 0.2 0.1
C -1.7 1.3 0.8
C 0.2 -0.4 0.6
N 0.1 -1.1 1.9
N 1.3 0.5 0.5
S 1.4 1.6 1.9
C 2.6 -0.1 0.2
C 2.6 -0.5 -1.3
H -3.6 -0.9 -1.8
H -3.5 0.7 -1.1
H -2.7 0.4 -2.7
H -1.1 -1.2 -1.5
H -1.7 1.2 1.9
H -2.7 1.6 0.5
H -1.1 2.2 0.6
H 0.5 -1.2 -0.1
H -0.3 -0.4 2.6
H -0.5 -1.9 1.8
H 1.8 0.7 2.8
H 2.8 -0.9 0.8
H 3.3 0.7 0.4
H 3.6 -0.9 -1.5
H 2.4 0.4 -1.9
H 1.9 -1.3 -1.5

Saddle point (Å), 54 kcal/mol above the start
C -3.1 -0.4 -1.4
C -1.8 -0.7 -0.8
C -1.1 0.0 0.1
C -1.6 1.4 0.6
C 0.3 -0.4 0.5
N 0.3 -0.7 2.0
N 1.3 0.6 0.4
S 1.5 0.8 2.5
C 2.5 0.1 -0.2
C 2.5 0.1 -1.7
H -3.8 -1.3 -1.3
H -3.6 0.5 -1.0
H -3.0 -0.3 -2.5
H -1.3 -1.6 -1.2
H -1.7 1.3 1.7
H -2.5 1.7 0.2
H -0.8 2.1 0.5
H 0.5 -1.3 0.0
H -0.6 -0.6 2.4
H 0.7 -1.6 2.3
H 1.3 0.3 3.7
H 2.8 -0.9 0.2
H 3.3 0.8 0.2
H 3.5 -0.3 -2.1
H 2.3 1.0 -2.1
H 1.8 -0.6 -2.0

Product (Å), +5 kcal/mol from the start
C -3.6 -0.5 -0.3
C -2.1 -0.7 -0.4
C -1.1 0.2 -0.4
C -1.3 1.7 -0.2
C 0.3 -0.3 -0.5
N 0.3 -1.3 2.5
N 1.3 0.5 -0.5
S 0.8 0.3 2.9
C 2.6 -0.1 -0.6
C 3.3 0.5 -1.8
H -4.0 -1.1 0.6
H -3.8 0.5 -0.1
H -4.1 -0.8 -1.2
H -1.8 -1.8 -0.5
H -0.8 2.0 0.7
H -2.4 2.0 -0.2
H -0.8 2.2 -1.0
H 0.4 -1.4 -0.6
H -0.7 -1.4 2.6
H 0.8 -1.9 3.1
H 0.4 0.4 4.2
H 2.5 -1.2 -0.7
H 3.1 0.1 0.3
H 4.3 0.2 -1.9
H 3.3 1.6 -1.7
H 2.8 0.3 -2.7

Changing bonds at start, saddle and product (Å; atoms numbered as listed): C5–N6 1.46, 1.52, 3.21; N7–S8 1.70, 2.13, 3.42; N6–S8 2.95, 2.02, 1.70


CC(N)(OC=O)OCN → CC(=N)OCN.O=CO (loss of formic acid)

Start (Å)
C -2.1 -0.5 -0.1
C -0.7 -0.1 0.3
N -0.6 1.1 0.9
O -0.3 -1.2 1.2
C 0.9 -1.2 1.8
O 1.7 -0.3 1.8
O 0.2 -0.2 -0.8
C 1.1 0.8 -1.1
N 1.8 0.5 -2.3
H -2.0 -1.5 -0.6
H -2.7 -0.6 0.8
H -2.4 0.3 -0.8
H -1.4 1.2 1.6
H 0.3 1.3 1.4
H 1.0 -2.1 2.4
H 1.8 0.9 -0.2
H 0.6 1.8 -1.2
H 2.4 -0.3 -2.2
H 1.2 0.4 -3.0

Saddle point (Å), 10 kcal/mol above the start
C -2.2 -0.5 -0.1
C -0.9 0.2 -0.0
N -0.7 1.2 0.8
O 0.0 -1.4 1.2
C 0.9 -1.0 2.0
O 1.5 0.1 2.0
O -0.1 -0.0 -1.0
C 1.2 0.7 -1.1
N 1.9 0.3 -2.2
H -2.0 -1.5 -0.5
H -2.7 -0.6 0.8
H -2.8 0.0 -0.8
H -1.4 1.2 1.6
H 0.3 1.2 1.2
H 1.3 -1.7 2.8
H 1.7 0.5 -0.2
H 1.0 1.8 -1.1
H 2.2 -0.6 -2.2
H 1.5 0.5 -3.1

Product (Å), -7 kcal/mol from the start
C -2.8 0.0 -0.4
C -1.3 0.2 -0.2
N -0.8 0.5 1.0
O 2.1 -1.3 1.7
C 2.3 -0.3 2.3
O 1.6 0.8 2.3
O -0.6 -0.1 -1.2
C 0.9 0.1 -1.1
N 1.5 -0.2 -2.3
H -3.0 -1.0 -0.6
H -3.4 0.4 0.4
H -3.0 0.5 -1.4
H -1.5 0.7 1.7
H 0.8 0.6 1.7
H 3.2 -0.1 2.9
H 1.2 -0.6 -0.3
H 1.1 1.1 -0.8
H 1.4 -1.2 -2.6
H 1.2 0.4 -3.0

Bond lengths, start to saddle to product (Å; atoms in order): C2–O4 1.49, 2.20, 4.21; N3–H14 1.01, 1.04, 1.75; O6–H14 2.22, 1.76, 1.00